Calculated barriers for different R in [R]C=C=O with N,N-dimethylvinylamine (addition) (gas phase, no zero-point energy; relative to separate molecules; lowest routes found; from a machine-learned potential, ±0.03 eV)

R = dimethylamino: C=CN(C)C.CN(C)C=C=O → CC(OC#CN(C)C)N(C)C

barrier, eV
C#CC=C=O.C=CN(C)C → C#CC#COC(C)N(C)C: 0.97
C=CN(C)C.CSC=C=O → CSC#COC(C)N(C)C: 1.19
C=CN(C)C.CN(C)C=C=O → CC(OC#CN(C)C)N(C)C: 1.30
C=CN(C)C.CC(C)(C)C=C=O → CC(OC#CC(C)(C)C)N(C)C: 1.32
C=CN(C)C.COC=C=O → COC#COC(C)N(C)C: 1.35